Addition, calculated (gas phase, electronic energies; relative to separate molecules; closed-shell steps only; ±0.8 kcal/mol)

(barrier; kcal/mol)
- C=CNCF.O=C1C2NP12 → O[C@]1(C/C=N/CF)[C@@H]2NP21: 21.4
- C=C1PC(=C)S1.O=NCC(=O)Cl → C=C1PC(C)(O/N=C/C(=O)Cl)S1: 24.5
- CC(=N)/C=N/O.CC1=CCC1 → CC(=N)[C@H](N=O)[C@@H]1CC[C@H]1C: 35.4
- C1CN2NC2N1.CC(=O)F → C[C@](O)(F)N1[C@@H]2NCCN21: 35.6
- CC=C=CN=O.Cc1coc(Cl)n1 → C=C1N=C(Cl)O[C@H]1[C@@H](C)/C=C\N=O: 36.2
- C=NC(=S)C=N.O=C(Br)CCBr → N=C/C(S)=N/CC(Br)CC(=O)Br: 38.8
- C=C1C/C1=C/C.C=NC(=S)SN → C=N[C@H](SN)S[C@@H](C)C1=CC1=C: 39.2
- CC(=N)SP.P/C=C/CSCl → C=C(NC(CP)CSCl)SP: 40.4
- N#CCCP.N#COC(=S)Br → N=C(N=C=CCP)OC(=S)Br: 42.1
- CO/C=C(/C)S.OCN1CSC1 → CO[C@H](OCN1CSC1)[C@@H](C)S: 45.8
- C=C(C=S)CN.CS/N=C(/C)Cl → CSN(C/C(C=S)=C/N)C(C)Cl: 46.9
- CC/C=N/C=O.N#C[SiH](O)F → CC[CH-]/[N+](=C/O)[Si](O)(F)C#N: 47.4
- CC=C=CN=O.Cc1coc(Cl)n1 → C[C@H](C#CN=O)[C@]1(C)COC(Cl)=N1: 48.2
- C=C1SOC1C.COc1no[nH]sn1S → COc1non(C[C@H]2SO[C@@H]2C)sn1S: 73.2
- C/C=C\C(C)Br.COC[SiH3] → CO[C@H]([SiH3])[C@H](C)C[C@H](C)Br: 84.6